Calculated relative energies of isomers, kcal/mol (gas phase, electronic energies; best shapes found; machine-learned potential, ±0.6 kcal/mol)

O=C1CC(Cl)(/C(F)=N\O)CN1  0.0
NCC1(Cl)CC(=O)ON=C1F  7.1
O[C@@]12C[C@@](Cl)(CN1)C(F)=NO2  13.2
NCC(Cl)(C=C=O)/C(F)=N\O  34.3

NC(=O)C1CN=CO1  0.0
NC1(C=O)CN=CO1  19.0
C=NC1OC=C(N)O1  45.6

CC/C(F)=C(/N)C=O  0.0
C=C(F)C(=N)COC  24.7
C=C(F)/C(N)=C\OC  28.7
COC1CC(F)=C1N  31.2
C=[O+][CH-]/C(N)=C(\C)F  68.8

C=C(C)C(=N)/C=C\CO  0.0
C=C(C)C(/C=C\C)=N\O  27.4
C=C/C=C(\NO)C(=C)C  37.1
C=C=CC(NO)=C(C)C  51.0

FC(F)(F)C1=NCCO1  0.0
C/C=N\C(=O)C(F)(F)F  0.9
O=C(N1CC1)C(F)(F)F  16.1

C/N=C/C=C/C#CC(C)Cl  0.0
CC(Cl)C#C/C=C/CC=N  0.7
CC(Cl)C#CC/C=C\C=N  1.0
C[C@@H](Cl)C#C/C=C/[C@H]1CN1  14.7
CC(Cl)C=C=C/C=C1/CN1  20.9
Cl[C@@H]1CC1=C=CC[C@H]1CN1  36.3

C=CC(=O)/C(=C/F)C(=C)C  0.0
C=C(C)/C(=C\F)C1=CCO1  23.7
CC1=C(C2=CCO2)C(F)C1  25.6
C=C(C)/C(CF)=C1\C=CO1  26.9
CC1(C)/C(=C\F)C12C=CO2  47.6

CC(C)N(S)C(C)(O)S  0.0
CCN(S)C(C)(S)OC  11.8
CC[NH+]([S-])C(C)(S)OC  19.8

CC[C@@H]1O[C@H](C)N=C1C  0.0
C/C=N/C(C)C(=O)CC  6.9
CCC1=C(C)NC(C)O1  9.2
C=CNC(C)C(=O)CC  11.4
C/C=N/C(C)=C(/O)CC  14.6
C/C=C(\O)C(C)/N=C/C  18.0

CB1C[C@@H](C)C[C@]1(C)C=O  0.0
CBC[C@@H]1CC(=O)[C@@H](C)C1  5.1
C=C(C=O)CC(C)CBC  24.0
CBCC(C)CC(C)=C=O  24.2
CBCC(=C=O)CC(C)C  28.1